Loss of ammonia, calculated reaction energy and barrier (gas phase, electronic energies; products apart; closed-shell steps only; machine-learned potential, ±3 kJ/mol)

(reaction energy, barrier; kJ/mol)
CC[C@@]1([C@H](N)O)CCNO1>>CCC1(C=O)CCNO1.N  +59  215
C/C(Cl)=C(/C)CN>>C=C(C)C(=C)Cl.N  +53  233
CC#C[C@@H](C)[C@H](C)N>>CC#C/C(C)=C/C.N  +55  289
C=CCC(C)N=C=C(C)N>>C=C=C=NC(C)CC=C.N  +117  312
CO[C@@]1(O)CC[C@H](N)C1=O>>COC1(O)CC=CC1=O.N  +48  299
COC(=O)C(N)C(C)C>>COC(=O)C=C(C)C.N  +50  319
COC(=O)CON>>COC(=O)C=O.N  -111  245
NC(CF)[SiH2]C=O>>N.O=C[SiH2]/C=C\F  +49  302
C=C(C)C(=O)C(C)(N)O>>C=C(C)C(=O)C(C)=O.N  +50  167
C=C(OCC(N)(O)Cl)PCCl>>C=C(OCC(=O)Cl)PCCl.N  +37  181
C=C1[C@@H](S)C(=S)C(=O)[C@@]1(C)N>>C=C1C(=C)C(S)C(=S)C1=O.N  +59  287
C=NOC(=C)C(C)(C)N>>C=NOC(=C)C(=C)C.N  +60  313